Calculated start, saddle point and product (electronic energies, gas phase; from a machine-learned potential, ±2 kJ/mol)

CN/C=C(/Cl)CNS → C=C(Cl)/C=N/C.NS

Reactant (Å):
C -0.009 1.759 1.887
N -0.294 1.054 0.650
C -1.138 -0.037 0.730
C -1.190 -1.011 -0.192
Cl -2.362 -2.282 -0.023
C -0.328 -1.043 -1.417
N 1.094 -1.002 -1.030
S 2.173 -1.120 -2.358
H 0.510 2.686 1.660
H -0.947 2.014 2.376
H 0.598 1.176 2.586
H 0.526 0.858 0.093
H -1.817 -0.050 1.572
H -0.572 -1.922 -2.017
H -0.511 -0.159 -2.032
H 1.295 -1.751 -0.381
H 2.718 0.099 -2.247

Transition state (Å), 160 kJ/mol above it:
C -0.019 1.942 1.509
N -0.141 0.829 0.590
C -1.201 0.072 0.701
C -1.444 -0.944 -0.241
Cl -2.357 -2.355 0.245
C -0.611 -1.008 -1.377
N 1.052 -1.122 -0.806
S 2.317 -0.873 -1.961
H -0.053 2.890 0.969
H -0.816 1.950 2.259
H 0.941 1.898 2.026
H 0.911 -0.270 -0.175
H -1.893 0.196 1.537
H -0.731 -1.857 -2.039
H -0.457 -0.063 -1.892
H 1.176 -1.970 -0.264
H 3.071 -0.044 -1.227

Product (Å), at 31 kJ/mol:
C 0.173 1.198 1.707
N -0.210 0.156 0.773
C -1.452 -0.048 0.615
C -1.963 -1.046 -0.341
Cl -3.617 -1.490 -0.051
C -1.282 -1.564 -1.362
N 2.141 -0.570 -1.030
S 2.191 0.867 -1.926
H 0.744 1.954 1.171
H -0.684 1.672 2.193
H 0.824 0.770 2.467
H 1.458 -0.516 -0.279
H -2.208 0.504 1.179
H -1.737 -2.283 -2.023
H -0.258 -1.263 -1.532
H 3.050 -0.849 -0.696
H 2.578 1.777 -1.009

Bond lengths, start to saddle to product (Å; atoms in order): N2-H12 1.01, 1.70, 2.08; C6-N7 1.47, 1.76, 3.58; N7-H12 2.25, 1.07, 1.02